Computed reactant, transition state and product (electronic energies, gas phase; machine-learned potential, ±0.5 kcal/mol)

CSC(=N)CC=O → C=CO.CSC#N

Reactant (Å):
C 0.17 0.09 -0.03
C 0.60 -0.66 -1.29
N 0.59 -0.13 1.15
S -0.99 1.35 -0.37
C -1.24 2.01 1.28
C 0.66 -2.13 -1.00
O 1.57 -2.65 -0.40
H -0.09 -0.45 -2.11
H 1.60 -0.31 -1.56
H 1.26 -0.90 1.15
H -0.30 2.36 1.69
H -1.65 1.24 1.93
H -1.94 2.83 1.17
H -0.20 -2.74 -1.34

Transition state (Å), 40 kcal/mol above it:
C 0.08 0.06 0.23
C 0.58 -0.73 -1.57
N 0.65 -0.43 1.17
S -0.98 1.33 -0.22
C -1.17 2.12 1.39
C 0.63 -2.03 -1.09
O 1.41 -2.34 -0.11
H -0.14 -0.49 -2.33
H 1.48 -0.13 -1.54
H 1.26 -1.50 0.65
H -0.21 2.47 1.75
H -1.60 1.41 2.10
H -1.84 2.95 1.24
H -0.11 -2.76 -1.39

Product (Å), at +15 kcal/mol:
C 0.17 0.47 0.95
C 0.86 -1.07 -2.08
N 1.06 -0.19 1.30
S -1.12 1.39 0.38
C -1.36 2.45 1.83
C 0.56 -2.26 -1.55
O 0.87 -2.70 -0.31
H 0.56 -0.86 -3.09
H 1.43 -0.33 -1.54
H 1.25 -1.98 0.21
H -0.45 3.02 2.03
H -1.65 1.86 2.69
H -2.16 3.13 1.56
H 0.02 -3.01 -2.11

Bond lengths, start to saddle to product (Å; atoms in order): C1–C2 1.53, 2.02, 3.47; N3–H10 1.02, 1.34, 2.11; O7–H10 2.36, 1.15, 0.97


OC1=NCC1F → C=N/C(O)=C/F (ring opening)

Reactant (Å):
O 1.44 -0.19 1.58
C 0.47 -0.19 0.68
N -0.62 -0.88 0.64
C -0.97 -0.24 -0.68
C 0.28 0.66 -0.53
F 1.23 0.57 -1.52
H 1.23 -0.86 2.25
H -0.89 -0.93 -1.51
H -1.93 0.26 -0.67
H 0.08 1.71 -0.34

Transition state (Å), 35 kcal/mol above it:
O 1.55 -0.46 1.29
C 0.49 -0.10 0.57
N -0.75 -0.50 0.76
C -1.26 -0.38 -0.51
C 0.53 0.82 -0.51
F 1.69 1.06 -1.15
H 1.28 -1.19 1.86
H -0.82 -0.95 -1.31
H -2.29 -0.07 -0.63
H -0.10 1.70 -0.45

Product (Å), at +8 kcal/mol:
O 1.51 -0.61 1.14
C 0.59 -0.00 0.37
N -0.74 -0.33 0.67
C -1.56 -0.49 -0.28
C 0.93 0.91 -0.54
F 2.21 1.25 -0.73
H 1.03 -1.12 1.80
H -1.27 -0.43 -1.33
H -2.60 -0.70 -0.05
H 0.22 1.46 -1.14

Bond lengths, start to saddle to product (Å; atoms in order): C4–C5 1.54, 2.15, 2.87